Computed reactions, easiest found (electronic energies, gas phase; products apart; from a machine-learned potential)

reaction, barrier, reaction energy (kcal/mol)
C=C(C)P1CC=C1N -> C=C/C(N)=P/C(=C)C | 25.3 ± 0.6 | +0.2 ± 0.6
C=C(C)P1CC=C1N -> C=C/C(N)=P\C(=C)C | 33.8 ± 0.6 | +3.0 ± 0.6
C=C(C)P1CC=C1N -> CC(C)=PCC=C=N | 46.4 ± 0.6 | +11.5 ± 0.6
C=C(C)P1CC=C1N -> CC(C)=[P+]1CC=C1[NH-] | 60.2 ± 0.6 | +51.6 ± 2.1
C=C(C)P1CC=C1N -> C#CC.NC1=PCC1 | 60.3 ± 0.6 | +34.8 ± 0.6
C=C(C)P1CC=C1N -> C=C(C)P1CC=[C-][NH2+]1 | 70.9 ± 2.1 | +39.0 ± 0.6
C=C(C)P1CC=C1N -> C=C(C)PCC=C=N | 87.8 ± 0.6 | +13.8 ± 0.6